Computed activation energies (gas phase, no zero-point energy; closed-shell steps only; ±0.6 kcal/mol)

reactant: CC(=O)C1CCC(=O)N1
product: CC(=O)C1CCC(O)=N1
barrier: 53.2 kcal/mol

reactant: CC(=O)C1CCC(=O)N1
product: C=CC(=O)N/C=C(/C)O
barrier: 70.6 kcal/mol

reactant: CC(=O)C1CCC(=O)N1
product: CC(=O)C(=N)CCC=O
barrier: 92.7 kcal/mol

reactant: CC(=O)C1CCC(=O)N1
product: CCC(N=C=O)C(C)=O
barrier: 102.3 kcal/mol

reactant: CC(=O)C1CCC(=O)N1
product: CCC(=O)/N=C/C(C)=O
barrier: 114.6 kcal/mol

* * *

reactant: O=C1CCC(C(F)F)N1
product: OC1=NC(C(F)F)CC1
barrier: 52.2 kcal/mol

reactant: O=C1CCC(C(F)F)N1
product: OC1=CCC(C(F)F)N1
barrier: 78.7 kcal/mol

reactant: O=C1CCC(C(F)F)N1
product: NC(CC=C=O)C(F)F
barrier: 83.9 kcal/mol

reactant: O=C1CCC(C(F)F)N1
product: N=C(O)CCC=C(F)F
barrier: 93.6 kcal/mol

reactant: O=C1CCC(C(F)F)N1
product: N=C(CCC=O)C(F)F
barrier: 96.0 kcal/mol

reactant: O=C1CCC(C(F)F)N1
product: CCC(N=C=O)C(F)F
barrier: 100.5 kcal/mol

reactant: O=C1CCC(C(F)F)N1
product: N=CCCC(=O)C(F)F
barrier: 104.4 kcal/mol

reactant: O=C1CCC(C(F)F)N1
product: CCC(=O)/N=C/C(F)F
barrier: 116.3 kcal/mol

* * *

reactant: O=C1CCC(c2ccc(F)cc2)N1
product: N=C(CCC=O)c1ccc(F)cc1
barrier: 87.5 kcal/mol

reactant: O=C1CCC(c2ccc(F)cc2)N1
product: CCC(N=C=O)c1ccc(F)cc1
barrier: 102.8 kcal/mol